Calculated relative energies of isomers, kcal/mol (gas phase, no zero-point energy; best shapes found; ±0.6 kcal/mol)

isomer,energy
C=[N+]1[CH-]C(=N)CC1(N)PC,0
C=C1NC1C/N=C(/N)PC,13
C=NC(N)(CC1=CN1)PC,53

isomer,energy
CCCC(=S)CC(C)=N,0
CCC/C(S)=C\C(C)=N,2
CC/C=C(\S)CC(C)=N,3
C=C(N)CC(=S)CCC,3
C=C1CC(CCC)SN1,5
CC/C=C(\[S-])CC(C)=[NH2+],27

isomer,energy
CP1CCC[SiH](Br)C1,0
CP1CC[SiH](Br)CC1,2
C[SiH]1CCP(CBr)C1,30
CP1CC[SiH](CBr)C1,32
C=PCC[SiH](C)CBr,56

isomer,energy
C=C(C(C)=O)C1=CC1,0
C=C1OCC1=C1CC1,12
CC1=C(C2=CC2)CO1,23
CC1OCC1=C1C=C1,37